Calculated barriers (gas phase, no zero-point energy; relative to separate molecules; from a machine-learned potential)

{
  "reactant": "CC[C@@]1(Cl)CO[C@@](C)(N)C1",
  "reactions_kcal_mol": [
    {
      "product": "CCC(Cl)(CO)CC(C)=N",
      "barrier": 52.6,
      "error": 0.7
    },
    {
      "product": "C=C(CC)COC(C)=[NH2+].[Cl-]",
      "barrier": 70.9,
      "error": 0.7,
      "type": "loss of chloride"
    },
    {
      "product": "CCC(C)(Cl)COC(C)=N",
      "barrier": 93.8,
      "error": 0.7
    }
  ]
}

---

{
  "reactant": "CN(/C(=C\\N=S)CO)C(N)O",
  "reactions_kcal_mol": [
    {
      "product": "C/N=C(/C=[NH+]/[S-])CO.NC=O",
      "barrier": 11.8,
      "error": 0.8
    },
    {
      "product": "CN(C=N)/C(=C\\N=S)CO.O",
      "barrier": 54.6,
      "error": 2.1,
      "type": "loss of water"
    },
    {
      "product": "CN(C(=C\\O)/C=N/S)C(N)O",
      "barrier": 58.4,
      "error": 0.8,
      "type": "[1,5] hydrogen shift"
    },
    {
      "product": "N[C@@H](O)N1CSN=C[C@@H]1CO",
      "barrier": 77.6,
      "error": 0.8
    }
  ]
}

---

{
  "reactant": "C/C(Br)=C\\CN.NNC(N)=S",
  "reactions_kcal_mol": [
    {
      "product": "CC(Br)(CCN)S/C(N)=N\\N",
      "barrier": 38.5,
      "error": 0.8,
      "type": "addition"
    },
    {
      "product": "CC(Br)(CCN)SC(=N)NN",
      "barrier": 38.6,
      "error": 0.8,
      "type": "addition"
    },
    {
      "product": "C=C(Br)[C@@H](CN)[C@](N)(S)NN",
      "barrier": 46.7,
      "error": 0.8,
      "type": "addition"
    },
    {
      "product": "C[C@@H](Br)[C@@H](CN)NNC(N)=S",
      "barrier": 59.7,
      "error": 0.8,
      "type": "addition"
    }
  ]
}

---

{
  "reactant": "CC(O)C(N)=C=C(F)Cl",
  "reactions_kcal_mol": [
    {
      "product": "CC(O)C(=N)C#CF.Cl",
      "barrier": 28.2,
      "error": 0.6,
      "type": "loss of hydrogen chloride"
    },
    {
      "product": "C[C@@H]1O[C@]1(N)/C=C(/F)Cl",
      "barrier": 31.4,
      "error": 0.7
    },
    {
      "product": "CC(O)C(=N)C#CCl.F",
      "barrier": 33.1,
      "error": 0.6,
      "type": "loss of hydrogen fluoride"
    }
  ]
}

---

{
  "reactant": "C/C=C(/C=C=O)CO",
  "reactions_kcal_mol": [
    {
      "product": "CC1C(=O)C=C1CO",
      "barrier": 29.4,
      "error": 0.3,
      "type": "ring closure (ring of 4)"
    },
    {
      "product": "C/C=C1/C=C(O)OC1",
      "barrier": 41.1,
      "error": 0.3
    },
    {
      "product": "CCC1(C=C=O)CO1",
      "barrier": 64.2,
      "error": 0.4
    },
    {
      "product": "C=CC(=C)C=C=O.O",
      "barrier": 69.4,
      "error": 0.3,
      "type": "loss of water"
    },
    {
      "product": "C=O.CC=C=CC=O",
      "barrier": 72.2,
      "error": 0.4,
      "type": "loss of formaldehyde"
    },
    {
      "product": "C=CC1(CO)C=C1O",
      "barrier": 74.0,
      "error": 0.3
    }
  ]
}

---

{
  "reactant": "CO[C@@H]1CC[C@@H]2N[C@H]1O2",
  "reactions_kcal_mol": [
    {
      "product": "COC(C=O)CCC=N",
      "barrier": 35.3,
      "error": 0.6
    },
    {
      "product": "COC(C=N)CCC=O",
      "barrier": 36.7,
      "error": 0.6
    },
    {
      "product": "CO[C@H]1N[C@H]2CC[C@@H]1O2",
      "barrier": 69.4,
      "error": 0.7
    }
  ]
}

---

{
  "reactant": "C=CC(=S)C(F)=S",
  "reactions_kcal_mol": [
    {
      "product": "FC1=[S+]CC=C1[S-]",
      "barrier": 26.0,
      "error": 2.1,
      "type": "ring closure (ring of 5)"
    },
    {
      "product": "C=CC1=C(F)SS1",
      "barrier": 26.6,
      "error": 2.1,
      "type": "ring closure (ring of 4)"
    },
    {
      "product": "FC(=S)C1=CCS1",
      "barrier": 27.5,
      "error": 0.5,
      "type": "ring closure (ring of 4)"
    },
    {
      "product": "C=C=C(S)C(F)=S",
      "barrier": 61.3,
      "error": 0.5,
      "type": "[1,3] hydrogen shift"
    }
  ]
}

---

{
  "reactant": "C1CC2=C(N1)OCN2",
  "reactions_kcal_mol": [
    {
      "product": "C=[NH+]C1=C([O-])NCC1",
      "barrier": 10.4,
      "error": 0.6,
      "type": "ring opening"
    },
    {
      "product": "C1=C2NCOC2=NC1.[H][H]",
      "barrier": 63.5,
      "error": 0.6,
      "type": "loss of hydrogen"
    },
    {
      "product": "[CH-]1[NH+]=C2CCNC2O1",
      "barrier": 69.1,
      "error": 0.6,
      "type": "hydrogen shift"
    },
    {
      "product": "C1N[C@@]23CCN2[C@H]3O1",
      "barrier": 77.8,
      "error": 2.1
    }
  ]
}